Easiest computed reactions found for O=C(O)CCCl, by partner (electronic energies, gas phase; reactants and products apart; ±0.03 eV)

| partner | products | barrier (eV) | reaction energy (eV) |
|---|---|---|---|
| nitrone | CN(O)COC(=O)CCCl | -0.15 | -0.56 |
| formonitrile oxide | O=C(CCCl)O/C=N\O | 0.45 | -1.00 |
| acetic acid | CC(O)(O)OC(=O)CCCl | 0.55 | +0.08 |
| dimethylborane | CB(C)O.O=CCCCl | 0.75 | -1.19 |
| hydrogen bromide | OC(O)(Br)CCCl | 0.91 | +0.13 |
| methyl vinyl ether | COC(C)OC(=O)CCCl | 1.10 | -0.85 |
| cyclopentadiene | O=C(CCCl)OC1C=CCC1 | 1.35 | -0.53 |
| hydrogen fluoride | OC(O)(F)CCCl | 1.43 | -0.02 |
| 1-methoxybutadiene | CO/C=C\C(C)OC(=O)CCCl | 1.49 | -0.61 |